Isomers by computed energy, kcal/mol (electronic energies, gas phase; best shapes found; machine-learned potential, ±0.6 kcal/mol)

FC1=CBCSN1  0.0
F[C@@H]1[C@@H]2CBSN12  5.5
FC1C2C[S+]3[BH-]2N13  12.5
F[C@@H]1[C@@H]2BCSN12  27.9
FC1=[N+]2SC[BH-]2C1  32.9

---

CCC1=NC[C@@H](F)[C@H](C)O1  0.0
C/C=C1\NC[C@@H](F)[C@H](C)O1  14.2
CC=C=NC[C@@H](F)[C@H](C)O  31.5

---

N=NC=C=C/C(S)=C\N  0.0
N=[N+]=C=C/C=C(\[S-])CN  1.8
N=NC=C=CC(=S)CN  5.0
N=NC#C/C=C(\S)CN  10.3

---

C=NCC(Br)C(O)=S  0.0
CN1CC(Br)=C(O)S1  15.2
CN(S)CC(Br)=C=O  26.6